Calculated reactions, lowest barriers found (gas phase, no zero-point energy; products apart)

{"reactant": "CC(C)NC#CF", "reactions_kcal_mol": [{"product": "C[C@@H]1C[C@H](F)[C]N1", "reaction_energy": -24.9, "barrier": 41.7, "error": 0.5}, {"product": "C=CC.N=C=CF", "reaction_energy": -0.5, "barrier": 44.1, "error": 0.5, "type": "loss of propene"}, {"product": "CC(C)=[NH+]/[C-]=C/F", "reaction_energy": 0.5, "barrier": 44.9, "error": 0.5, "type": "[1,4] hydrogen shift"}, {"product": "C.C/C=N\\C#CF", "reaction_energy": 14.8, "barrier": 89.0, "error": 2.1, "type": "loss of methane"}]}